Lowest calculated barriers found (gas phase, electronic energies; reactants and products apart; closed-shell steps only)

# CS[C@@H](CN)O[C@](C)(N)CO
- CS[C-](C[NH3+])OC(C)(N)CO: barrier 292 ± 3 kJ/mol; energy change 273 ± 3 kJ/mol
- C=O.CS[C@@H](CN)O[C@H](C)N: barrier 450 ± 3 kJ/mol; energy change 90 ± 3 kJ/mol
# CS(=O)(=O)Cl.N
- CS(N)(=O)=O.Cl: barrier 134 ± 2 kJ/mol; energy change -21 ± 2 kJ/mol
- CS(=N)(=O)O.Cl: barrier 231 ± 2 kJ/mol; energy change 83 ± 2 kJ/mol
- C.NS(=O)(=O)Cl: barrier 404 ± 2 kJ/mol; energy change 6 ± 2 kJ/mol
# C#CC1=CCCS1(=O)=O
- C#CC1=S(=O)(O)CC=C1: barrier 252 ± 3 kJ/mol; energy change 170 ± 3 kJ/mol
- C#CC1=CCC=S1(=O)O: barrier 271 ± 3 kJ/mol; energy change 182 ± 3 kJ/mol
- C=C=C1C=CCS1(=O)=O: barrier 343 ± 3 kJ/mol; energy change -7 ± 3 kJ/mol
- C#CC(/C=C\C)=S(=O)=O: barrier 375 ± 3 kJ/mol; energy change 134 ± 3 kJ/mol
- O=S12=C3C(=CO1)C3CC2: barrier 387 ± 3 kJ/mol; energy change 322 ± 3 kJ/mol
- C#C[C@@]12CC[C@@H]1S2(=O)=O: barrier 390 ± 9 kJ/mol; energy change 167 ± 3 kJ/mol
# C#[N+][O-].O=S(=O)(Cl)CC1CC1
- O=S1(Cl)(CC2CC2)OC=NO1: barrier 143 ± 3 kJ/mol; energy change 8 ± 3 kJ/mol
- O=S(=O)(Cl)CC1CC1.[C-]#[N+]O: barrier 206 ± 3 kJ/mol; energy change 61 ± 3 kJ/mol
- C#N.O=S(=O)(Cl)C(O)C1CC1: barrier 276 ± 3 kJ/mol; energy change -203 ± 3 kJ/mol
- C#N.C=C.O=CCS(=O)(=O)Cl: barrier 307 ± 9 kJ/mol; energy change -140 ± 3 kJ/mol
# C=[O+][O-].CCS(=O)(=O)Cl
- CCS1(=O)(Cl)OCOO1: barrier 24 ± 3 kJ/mol; energy change -47 ± 3 kJ/mol
- CC=S(=O)(Cl)OCOO: barrier 63 ± 3 kJ/mol; energy change 3 ± 3 kJ/mol
- C=O.CCS(=O)(=O)[Cl+][O-]: barrier 76 ± 3 kJ/mol; energy change -19 ± 3 kJ/mol
- C=O.CC(O)S(=O)(=O)Cl: barrier 84 ± 3 kJ/mol; energy change -377 ± 3 kJ/mol
- CCS(=O)(=O)OOCCl: barrier 90 ± 3 kJ/mol; energy change -215 ± 3 kJ/mol
- O=S(=O)(Cl)CCCOO: barrier 107 ± 3 kJ/mol; energy change -215 ± 3 kJ/mol
# CC(F)/N=C\Cl
- Cl.[C-]#[N+]C(C)F: barrier 168 ± 2 kJ/mol; energy change 89 ± 2 kJ/mol
# [BH3-][SH+]Cc1ccc(C#N)cc1
- [BH3-][S+]1CC12C=CC(C#N)=CC2: barrier 240 ± 9 kJ/mol; energy change 112 ± 3 kJ/mol
- N#CC1C=CC2([BH2-][SH+]C2)C=C1: barrier 291 ± 3 kJ/mol; energy change 93 ± 3 kJ/mol
- N#CC1=CC2[BH2-][SH+]CC2=CC1: barrier 303 ± 3 kJ/mol; energy change 24 ± 3 kJ/mol
# C=C(C)C[C@@H](C)[C@@](C)(F)CO
- C=C(C)C.C=CC(C)(F)CO: barrier 265 ± 3 kJ/mol; energy change 97 ± 3 kJ/mol
- C[C@@H]1COC[C@](C)(F)[C@H](C)C1: barrier 315 ± 3 kJ/mol; energy change -29 ± 3 kJ/mol
- C.C=C(C)/C=C/C(C)(F)CO: barrier 396 ± 9 kJ/mol; energy change 64 ± 3 kJ/mol